Calculated relative energies of isomers, kJ/mol (gas phase, electronic energies; best shapes found; from a machine-learned potential, ±3 kJ/mol)

isomer,energy
CC(C)=C(C#N)COC=O,0
C=C(C)C1(C#N)COCO1,100
C=C(C)C(=C=N)COC=O,100

isomer,energy
CCC(O)C(=O)NC,0
CC/C(O)=C(\O)NC,116
CC/C(O)=C(\[O-])[NH2+]C,188